Loss of carbon dioxide, calculated barrier (electronic energies, gas phase; closed-shell steps only)

(barrier; kcal/mol)
C=C(OC)C1(C(=O)O)CO1 | C=C(OC)C1CO1.O=C=O | 77.5 ± 0.4
CN(CC(=O)O)N=O | CN(C)N=O.O=C=O | 79.0 ± 0.6
CN(CCC(=O)O)N=O | CCN(C)N=O.O=C=O | 78.8 ± 0.6
CN(CC(=O)O)N=O | O=C=O.[CH2-]/[N+](C)=N/O | 46.9 ± 0.6
CSC#CCC(=O)O | CC#CSC.O=C=O | 74.0 ± 0.6
CSC#CCC(=O)O | C=C=CSC.O=C=O | 43.4 ± 0.6
C/C=C(/C)OC(=O)O | CCC(C)=O.O=C=O | 33.8 ± 0.3
CC(=N)OC(=O)O | CC(N)=O.O=C=O | 4.4 ± 0.5
C=C(OC)C1(C(=O)O)CO1 | CO/C(C)=C1/CO1.O=C=O | 38.2 ± 0.4
C/C=C(/C)OC(=O)O | C/C=C(/C)O.O=C=O | 42.1 ± 0.3
O=COC(=O)C1=CCC=NC1 | O=C=C1CCC=NC1.O=C=O | 55.5 ± 0.8